Calculated barriers (gas phase, no zero-point energy; relative to separate molecules)

# C=C/C=C/C(=C)C.S

| product | barrier (kcal/mol) |
|---|---|
| C=CC(S)C=C(C)C | 33.5 ± 0.6 |
| C=C(C)C(S)/C=C\C | 34.8 ± 0.6 |
| C=C(C)/C=C/C(C)S | 40.0 ± 2.1 |
| C=C(C)C/C=C\CS | 40.8 ± 0.6 |
| C=CC(S)CC(=C)C | 48.4 ± 0.6 |
| C=CCC(S)C(=C)C | 48.5 ± 0.6 |
| C=C/C=C/C(C)CS | 54.5 ± 0.6 |
| C=CC/C=C(\C)CS | 55.0 ± 0.6 |
| C=C(C)/C=C/CCS | 55.3 ± 0.6 |